Isomers, calculated energies in kcal/mol (gas phase, no zero-point energy; best shapes found; machine-learned potential, ±0.5 kcal/mol)

N/N=C\c1ccncc1 < N=[NH+][CH-]c1ccncc1 < N=N/C=C1/C=CN=CC1 < N=N/C=C1\C=CN=CC1
0.0, 16.9, 29.8, 30.9

N/N=C\CC(=O)O < OC1(O)CC=NN1 < N=NC1CC1(O)O
0.0, 6.3, 42.0

C/C=C(C)/C(=C/CO)C(C)=O < C/C=C(\C)C1(C(C)=O)CCO1 < C/C=C(\C)[C@]1(CC=O)O[C@@H]1C
0.0, 7.3, 12.2

C1COCN=S=N1 < C=[N+]([S-])/N=C\CO < C1CN2SN2CO1
0.0, 22.2, 34.9

C[C@H]1CC(Cl)=C[C@H]1O < CC[C@H]1OC=C[C@H]1Cl < CCC/C(Cl)=C\C=O < CC/C=C(Cl)\C=C/O < C[C@H]1C[C@@]1(Cl)/C=C\O < C[C@H]1C[C@]1(Cl)/C=C\O < C=C(Cl)/C=C\OCC
0.0, 3.5, 5.0, 11.6, 20.6, 23.5, 24.7

O=C(CCl)CBr < O=CC(Cl)CBr < OC/C(Cl)=C/Br < OC/C(Cl)=C\Br < ClC1(CBr)CO1 < ClC1(Br)COC1
0.0, 3.0, 13.9, 15.4, 22.3, 26.6